Calculated start, saddle point and product (electronic energies, gas phase; ±3 kJ/mol)

CCCC(SC)C1=NC1 → C=S.CCC/C=C1\CN1

22
reactant, positions in Å
C -2.78 1.77 -0.11
C -1.86 0.60 0.18
C -0.39 1.02 0.22
C 0.54 -0.15 0.51
S 2.25 0.47 0.61
C 3.08 -1.02 1.18
C 0.50 -1.17 -0.55
N 0.54 -2.42 -0.72
C 0.55 -1.49 -1.96
H -3.82 1.46 -0.12
H -2.67 2.55 0.65
H -2.55 2.22 -1.07
H -2.00 -0.18 -0.58
H -2.12 0.14 1.14
H -0.11 1.46 -0.74
H -0.24 1.78 0.98
H 0.29 -0.62 1.47
H 4.14 -0.78 1.22
H 2.91 -1.84 0.49
H 2.74 -1.29 2.18
H 1.49 -1.44 -2.50
H -0.35 -1.48 -2.56

22
transition state, 171 kJ/mol above the reactant
C -2.79 2.11 -0.07
C -2.09 0.80 0.24
C -0.57 0.95 0.23
C 0.14 -0.32 0.58
S 2.20 0.29 0.85
C 3.12 -1.12 0.80
C 0.39 -1.29 -0.38
N 1.12 -2.40 -0.37
C 1.08 -1.55 -1.63
H -3.87 1.99 -0.07
H -2.53 2.88 0.66
H -2.50 2.48 -1.06
H -2.38 0.03 -0.48
H -2.40 0.44 1.23
H -0.23 1.28 -0.76
H -0.27 1.73 0.94
H -0.06 -0.71 1.57
H 3.86 -1.20 0.01
H 2.08 -2.14 0.20
H 3.32 -1.67 1.71
H 1.98 -0.99 -1.84
H 0.57 -2.00 -2.46

22
product, 127 kJ/mol relative to the reactant
C -2.96 2.12 -0.15
C -2.37 0.77 0.20
C -0.84 0.78 0.15
C -0.24 -0.53 0.55
S 2.78 0.47 1.00
C 3.84 -0.75 0.91
C 0.47 -1.29 -0.28
N 1.19 -2.48 -0.35
C 1.19 -1.51 -1.51
H -4.05 2.09 -0.14
H -2.64 2.89 0.55
H -2.65 2.44 -1.15
H -2.74 0.00 -0.48
H -2.69 0.47 1.20
H -0.51 1.04 -0.86
H -0.47 1.57 0.82
H -0.41 -0.89 1.55
H 4.34 -1.00 -0.02
H 2.06 -2.44 0.18
H 4.08 -1.36 1.78
H 2.09 -0.92 -1.67
H 0.69 -1.89 -2.39

Bond lengths, start to saddle to product (Å; atoms in order): C4–S5 1.82, 2.17, 3.22; C6–H19 1.09, 1.57, 2.56; N8–H19 2.73, 1.14, 1.02


CCS/C(=N\N)C(C)CC → CC.CCC(C)C(=S)N=N (loss of ethane)

26
reactant, positions in Å
C -0.74 3.09 1.95
C -0.77 1.89 1.03
S 0.92 1.55 0.43
C 0.54 0.37 -0.87
N 0.09 0.73 -2.01
N -0.03 2.05 -2.32
C 0.81 -1.09 -0.59
C 0.67 -1.94 -1.84
C -0.08 -1.59 0.55
C 0.25 -3.00 1.01
H -1.73 3.28 2.36
H -0.41 3.99 1.42
H -0.06 2.92 2.79
H -1.14 1.01 1.55
H -1.42 2.07 0.17
H -0.03 2.68 -1.53
H -0.77 2.19 -2.99
H 1.84 -1.15 -0.23
H 1.26 -1.53 -2.66
H 1.00 -2.96 -1.65
H -0.37 -1.97 -2.17
H -1.13 -1.54 0.23
H 0.02 -0.91 1.40
H -0.33 -3.27 1.89
H 1.31 -3.08 1.28
H 0.05 -3.74 0.24

26
transition state, 254 kJ/mol above the reactant
C -0.46 3.91 1.33
C -1.19 2.68 0.85
S 1.44 1.24 0.44
C 0.68 0.12 -0.52
N -0.34 0.44 -1.35
N -0.59 1.73 -1.44
C 0.93 -1.36 -0.40
C 1.25 -1.97 -1.77
C -0.27 -2.04 0.27
C 0.04 -3.45 0.76
H -1.09 4.46 2.03
H -0.24 4.58 0.50
H 0.47 3.65 1.82
H -1.17 1.82 1.50
H -2.17 2.86 0.42
H -0.54 2.28 -0.41
H -1.51 1.85 -1.86
H 1.80 -1.48 0.25
H 2.13 -1.49 -2.21
H 1.45 -3.03 -1.68
H 0.41 -1.82 -2.45
H -1.10 -2.06 -0.44
H -0.58 -1.43 1.12
H -0.83 -3.89 1.24
H 0.85 -3.43 1.50
H 0.35 -4.11 -0.05

26
product, 98 kJ/mol relative to the reactant
C -1.30 2.51 1.81
C -2.28 1.59 1.09
S 2.04 1.89 -0.08
C 1.24 0.70 -0.82
N 0.20 1.00 -1.74
N 0.55 1.50 -2.82
C 1.35 -0.77 -0.51
C 1.45 -1.59 -1.80
C 0.17 -1.20 0.38
C 0.30 -2.64 0.86
H -1.74 2.91 2.73
H -1.02 3.35 1.18
H -0.39 1.98 2.08
H -2.55 0.73 1.70
H -3.20 2.12 0.84
H -1.86 1.22 0.16
H -0.31 1.68 -3.35
H 2.27 -0.88 0.06
H 2.24 -1.22 -2.45
H 1.67 -2.63 -1.56
H 0.51 -1.57 -2.35
H -0.76 -1.07 -0.18
H 0.13 -0.53 1.23
H -0.50 -2.88 1.56
H 1.25 -2.79 1.39
H 0.25 -3.35 0.04

Bond lengths, start to saddle to product (Å; atoms in order): C2–S3 1.82, 3.03, 4.49; N6–H16 1.01, 1.17, 3.84; C2–H16 2.78, 1.47, 1.09


OC1=C(S)CC1 → C=C(O)C(=C)S (ring opening)

12
reactant, positions in Å
O -1.37 -1.39 1.13
C -0.56 -0.52 0.51
C 0.38 -0.67 -0.44
S 1.08 -2.06 -1.23
C 0.73 0.81 -0.43
C -0.37 0.97 0.66
H -1.91 -0.91 1.76
H 0.99 -1.58 -2.47
H 1.74 1.05 -0.09
H 0.52 1.34 -1.36
H -1.23 1.58 0.37
H 0.00 1.30 1.63

12
transition state, 144 kJ/mol above the reactant
O -1.64 -1.26 0.65
C -0.63 -0.38 0.43
C 0.43 -0.55 -0.41
S 1.26 -2.03 -0.82
C 0.85 0.78 -0.71
C -0.54 0.95 0.94
H -2.08 -1.03 1.48
H 1.39 -1.81 -2.13
H 1.91 1.03 -0.76
H 0.19 1.43 -1.26
H -1.44 1.54 1.11
H 0.32 1.22 1.53

12
product, -20 kJ/mol relative to the reactant
O -1.51 -1.23 0.46
C -0.66 -0.16 0.47
C 0.45 -0.34 -0.48
S 1.02 -2.01 -0.59
C 0.97 0.69 -1.17
C -0.80 0.90 1.27
H -2.15 -1.12 1.17
H 2.06 -1.73 -1.38
H 1.81 0.56 -1.83
H 0.53 1.67 -1.08
H -1.65 1.00 1.93
H -0.06 1.68 1.27

Changing bonds at start, saddle and product (Å; atoms numbered as listed): C5–C6 1.56, 2.16, 3.02